Calculated reaction energies (gas phase, electronic energies; reactants and products apart; closed-shell steps only; from a machine-learned potential, ±0.5 kcal/mol)

reactant: NC1=NCC1C[SiH3]
product: N=C1NCC1C[SiH3]
reaction energy: -1.2 kcal/mol

reactant: NC1=NCC1C[SiH3]
product: N[C@@H]1[C@H]2C[SiH2]N1C2
reaction energy: -5.3 kcal/mol

reactant: NC1=NCC1C[SiH3]
product: C=[SiH2].NC1=CCN1
reaction energy: 56.8 kcal/mol

reactant: NC1=NCC1C[SiH3]
product: NC1=C(C[SiH3])CN1
reaction energy: 12.7 kcal/mol

reactant: NC1=NCC1C[SiH3]
product: N=C=NCCC[SiH3]
reaction energy: -4.1 kcal/mol


reactant: CP1CC1(N)O.O=C=CP(O)S
product: CP1CC1(O)NC(=O)CP(O)S
reaction energy: -43.0 kcal/mol

reactant: CP1CC1(N)O.O=C=CP(O)S
product: NC1(O)CP1CC(=O)CP(O)S
reaction energy: -24.0 kcal/mol


reactant: C/C=C/N1CO1.C=c1ocn/c1=C\Cl
product: C[C@@H]1[C@H](Cl)c2ncoc2C[C@H]1N1CO1
reaction energy: -57.2 kcal/mol

reactant: C/C=C/N1CO1.C=c1ocn/c1=C\Cl
product: C=C1OC=N[C@@]12[C@@H](C)C=NCO[C@@H]2Cl
reaction energy: -76.8 kcal/mol